Computed activation energies (gas phase, electronic energies)

Reactant: CSC(N)C(O)=C=C=O
Product: CSC(N)C(=O)C=C=O
Barrier: 1.46 ± 0.03 eV

Reactant: CSC(N)C(O)=C=C=O
Product: CSC1[NH2+]C([O-])=CC1=O
Barrier: 1.55 ± 0.03 eV

Reactant: CSC(N)C(O)=C=C=O
Product: CSC(N)C(=O)C#CO
Barrier: 2.32 ± 0.03 eV

Reactant: CSC(N)C(O)=C=C=O
Product: CS.N=CC(O)=C=C=O
Barrier: 2.34 ± 0.09 eV

Reactant: CSC(N)C(O)=C=C=O
Product: CSC=N.O=CC#CO
Barrier: 3.11 ± 0.03 eV

Reactant: C=NC1(C)CNS1
Product: CC1=NCSNC1
Barrier: 1.49 ± 0.09 eV

Reactant: C=NC1(C)CNS1
Product: C=N.C=NC(C)=S
Barrier: 2.19 ± 0.09 eV